Lowest calculated barriers found (electronic energies, gas phase; products apart, ions in contact; closed-shell steps only)

**C[C@H]1COC[Si@@]1(C)Br**
  C=C(C)[Si](C)(Br)CO   ΔE 5 ± 1 kcal/mol, barrier 72 ± 1 kcal/mol
  Br.CC1COC=[Si]1C   ΔE 80 ± 1 kcal/mol, barrier 81 ± 1 kcal/mol
  C=[Si](Br)C(C)COC   ΔE 45 ± 1 kcal/mol, barrier 92 ± 1 kcal/mol
  COC/C(C)=[Si](/C)Br   ΔE 43 ± 1 kcal/mol, barrier 95 ± 1 kcal/mol
  C.CC1=[Si](Br)COC1   ΔE 60 ± 1 kcal/mol, barrier 99 ± 1 kcal/mol
  CCCO/C=[Si](\C)Br   ΔE 45 ± 1 kcal/mol, barrier 104 ± 1 kcal/mol
**CCC=C=C(CN)NC**
  CC/C=C\C1(NC)CN1   ΔE 3 ± 1 kcal/mol, barrier 52 ± 1 kcal/mol
  CC/C=C\C(CN)=N\C   ΔE -11 ± 1 kcal/mol, barrier 57 ± 1 kcal/mol
  C=N.CCCC#CNC   ΔE 30 ± 1 kcal/mol, barrier 57 ± 1 kcal/mol
  C#CC(CN)NC.C=C   ΔE 33 ± 1 kcal/mol, barrier 66 ± 1 kcal/mol
  CCCC1=C(NC)CN1   ΔE 1 ± 1 kcal/mol, barrier 79 ± 1 kcal/mol
  CC/C=[C-]/C(=C/N)[NH2+]C   ΔE 50 ± 1 kcal/mol, barrier 80 ± 1 kcal/mol
  C=N.CCC=C=CNC   ΔE 27 ± 1 kcal/mol, barrier 105 ± 1 kcal/mol
**CC#C[C@H]1N[C@@H]1S(C)(=O)=O**
  CC#C/C=[NH+]/C=S(C)(=O)[O-]   ΔE 8 ± 1 kcal/mol, barrier 38 ± 1 kcal/mol
**CN1OCSCC2CB21**
  C=CCB1SCON1C   ΔE -38 ± 1 kcal/mol, barrier 24 ± 1 kcal/mol
  CN=BCCCSC=O   ΔE -59 ± 1 kcal/mol, barrier 35 ± 1 kcal/mol
  CN=BCC1CSCO1   ΔE -51 ± 1 kcal/mol, barrier 40 ± 2 kcal/mol
**CCC1NC1S(C)=O**
  CCC1C=N1.CSO   ΔE 30 ± 1 kcal/mol, barrier 33 ± 1 kcal/mol
  [CH2-][S+](O)C1NC1CC   ΔE 30 ± 1 kcal/mol, barrier 52 ± 1 kcal/mol
  CCC1N[C-]1[S+](C)O   ΔE 41 ± 1 kcal/mol, barrier 53 ± 1 kcal/mol
  CCC(=N)[CH-][S+](C)O   ΔE 8 ± 1 kcal/mol, barrier 68 ± 1 kcal/mol
  C/C=C\C(N)S(C)=O   ΔE -9 ± 1 kcal/mol, barrier 78 ± 1 kcal/mol
  C/C=C\N[CH-][S+](C)O   ΔE 24 ± 1 kcal/mol, barrier 82 ± 1 kcal/mol
**C/C=C(/NC)C(C)CC**
  CC/C(=N/C)C(C)CC   ΔE -3 ± 1 kcal/mol, barrier 61 ± 1 kcal/mol
**CC1=C(C)N(S)CC1**
  CC1=CCN=C1C.S   ΔE -1 ± 1 kcal/mol, barrier 42 ± 1 kcal/mol
  CC1=NCCC1(C)S   ΔE -16 ± 1 kcal/mol, barrier 42 ± 2 kcal/mol
  CC1=[N+]([S-])CCC1C   ΔE -7 ± 1 kcal/mol, barrier 49 ± 1 kcal/mol
  C/C(=N\S)C1(C)CC1   ΔE 14 ± 1 kcal/mol, barrier 66 ± 2 kcal/mol
  C[C@H]1[C@H]2CN(S)[C@@]12C   ΔE 37 ± 1 kcal/mol, barrier 80 ± 1 kcal/mol
**COC1=CPCC1=O**
  COC12CP1CC2=O   ΔE 10 ± 1 kcal/mol, barrier 47 ± 2 kcal/mol
  COc1c[pH]cc1O   ΔE 4 ± 1 kcal/mol, barrier 72 ± 1 kcal/mol
  C=P/C=C(\C=O)OC   ΔE 26 ± 1 kcal/mol, barrier 74 ± 1 kcal/mol
  CC1PCC(=O)C1=O   ΔE -12 ± 1 kcal/mol, barrier 74 ± 2 kcal/mol
  COC1=C(O)CP=C1   ΔE 8 ± 1 kcal/mol, barrier 75 ± 1 kcal/mol
  COC1C=PCC1=O   ΔE 8 ± 1 kcal/mol, barrier 84 ± 2 kcal/mol
**CC(=O)N[C@H]1N[C@H]1CCO**
  CC(=O)OCC[C@@H]1N[C@@H]1N   ΔE -1 ± 1 kcal/mol, barrier 48 ± 1 kcal/mol
  C=C(O)N[C@H]1N[C@H]1CCO   ΔE 25 ± 1 kcal/mol, barrier 71 ± 1 kcal/mol
  CC(N)=O.OCCC1C=N1   ΔE 29 ± 1 kcal/mol, barrier 73 ± 1 kcal/mol
  C.O=C=N[C@H]1N[C@H]1CCO   ΔE 16 ± 1 kcal/mol, barrier 88 ± 1 kcal/mol
  C=O.CC(=O)N[C@H]1N[C@H]1C   ΔE 18 ± 1 kcal/mol, barrier 97 ± 1 kcal/mol
**CC(C)(C)C=C=[OH+]**
  CC1(C)CC1C=[OH+]   ΔE -31 ± 1 kcal/mol, barrier 19 ± 1 kcal/mol
  CC(C)=C(C)C=[OH+]   ΔE -42 ± 1 kcal/mol, barrier 24 ± 1 kcal/mol
  CC(=[OH+])C=C(C)C   ΔE -49 ± 1 kcal/mol, barrier 33 ± 1 kcal/mol
  CC1(C)C=C([OH2+])C1   ΔE 3 ± 1 kcal/mol, barrier 52 ± 1 kcal/mol
  C.CC(C)=C=C=[OH+]   ΔE 12 ± 1 kcal/mol, barrier 55 ± 1 kcal/mol
  CC(C)(C)CC#[O+]   ΔE -40 ± 1 kcal/mol, barrier 57 ± 1 kcal/mol
**O/C=C1/CC(O)S1**
  O=CC/C(S)=C/O   ΔE -9 ± 1 kcal/mol, barrier 34 ± 1 kcal/mol
  O[C@H]1CC(=S)[C@@H]1O   ΔE 5 ± 1 kcal/mol, barrier 34 ± 2 kcal/mol
  O=CCC(=S)CO   ΔE -5 ± 1 kcal/mol, barrier 36 ± 1 kcal/mol
  O.O/C=C1/C=CS1   ΔE 18 ± 1 kcal/mol, barrier 73 ± 1 kcal/mol
  C=C=CO.OC=S   ΔE 31 ± 1 kcal/mol, barrier 74 ± 1 kcal/mol
**FC1CNC=C1C=S**
  F.S=Cc1cc[nH]c1   ΔE -8 ± 1 kcal/mol, barrier 45 ± 1 kcal/mol
  F.S=CC1=CCN=C1   ΔE 10 ± 1 kcal/mol, barrier 61 ± 1 kcal/mol
  N=C[C@]1(C=S)C[C@@H]1F   ΔE 27 ± 1 kcal/mol, barrier 63 ± 1 kcal/mol
  FC1CN=C/C1=C\S   ΔE 4 ± 1 kcal/mol, barrier 67 ± 1 kcal/mol
  FC1CN=C/C1=C/S   ΔE 2 ± 1 kcal/mol, barrier 71 ± 1 kcal/mol
  C/C(F)=C(\C=N)C=S   ΔE 11 ± 1 kcal/mol, barrier 79 ± 1 kcal/mol
  C=[NH+][CH-]/C(C=S)=C/F   ΔE 48 ± 1 kcal/mol, barrier 82 ± 1 kcal/mol